Lowest calculated barriers found (gas phase, no zero-point energy; products apart; closed-shell steps only; machine-learned potential)

reactant: CN[C@@H](N)[C@@](C)(N)C(C)=O
product: C/C(N)=C(/C)O.CNC=N
reaction energy: 98 ± 3 kJ/mol
barrier: 151 ± 3 kJ/mol

reactant: CN[C@@H](N)[C@@](C)(N)C(C)=O
product: CC(=O)C(C)(N)C=N.CN
reaction energy: 80 ± 3 kJ/mol
barrier: 211 ± 3 kJ/mol

reactant: CN[C@@H](N)[C@@](C)(N)C(C)=O
product: C/N=C/C(C)(N)C(C)=O.N
reaction energy: 52 ± 3 kJ/mol
barrier: 233 ± 3 kJ/mol

reactant: CN[C@@H](N)[C@@](C)(N)C(C)=O
product: C=C(O)[C@](C)(N)[C@H](N)NC
reaction energy: 60 ± 3 kJ/mol
barrier: 293 ± 3 kJ/mol

reactant: CN[C@@H](N)[C@@](C)(N)C(C)=O
product: C=C(C(C)=O)C(N)NC.N
reaction energy: 76 ± 3 kJ/mol
barrier: 357 ± 3 kJ/mol

reactant: C=C/C=C/C(F)ONC
product: CNO[C@@H](F)[C@H]1C=CC1
reaction energy: 45 ± 3 kJ/mol
barrier: 199 ± 3 kJ/mol

reactant: C=C/C=C/C(F)ONC
product: C=C/C=C\NC.O=CF
reaction energy: -123 ± 3 kJ/mol
barrier: 257 ± 9 kJ/mol

reactant: C=C/C=C/C(F)ONC
product: C=C/C=C/C(O)F.C=N
reaction energy: -73 ± 3 kJ/mol
barrier: 260 ± 3 kJ/mol

reactant: CC(=O)SC(N)NC[SiH3]
product: C=C(O)SC(N)NC[SiH3]
reaction energy: 73 ± 3 kJ/mol
barrier: 299 ± 3 kJ/mol

reactant: CC1=CC1OC(C)C
product: CC(C)=O.CC1=CC1
reaction energy: 21 ± 1 kJ/mol
barrier: 180 ± 1 kJ/mol

reactant: CC1=CC1OC(C)C
product: CC(C)=O.CC1C=C1
reaction energy: 36 ± 1 kJ/mol
barrier: 189 ± 1 kJ/mol

reactant: CC1=CC1OC(C)C
product: C=C1C=C1.CC(C)O
reaction energy: 112 ± 1 kJ/mol
barrier: 275 ± 1 kJ/mol

reactant: CC1=CC1OC(C)C
product: CC1(C)C=C1.CC=O
reaction energy: 55 ± 1 kJ/mol
barrier: 333 ± 1 kJ/mol

reactant: C=CC(OC#N)B(O)O
product: O=C=NC/C=C/B(O)O
reaction energy: -107 ± 3 kJ/mol
barrier: 75 ± 3 kJ/mol

reactant: C=CC(OC#N)B(O)O
product: C=C=CB(O)O.N=C=O
reaction energy: -19 ± 3 kJ/mol
barrier: 184 ± 3 kJ/mol

reactant: C=CC(OC#N)B(O)O
product: C=CC1OC(=N)OB1O
reaction energy: -56 ± 3 kJ/mol
barrier: 200 ± 3 kJ/mol

reactant: C=CC(OC#N)B(O)O
product: C=CC1O/C1=N/B(O)O
reaction energy: -19 ± 3 kJ/mol
barrier: 212 ± 3 kJ/mol

reactant: C=CC(/C=N/C)=C(C)C
product: C=C(C)C(/C=N/C)=C\C
reaction energy: -12 ± 3 kJ/mol
barrier: 155 ± 3 kJ/mol

reactant: C=CC(/C=N/C)=C(C)C
product: C/N=C/C1=CCC1(C)C
reaction energy: 15 ± 3 kJ/mol
barrier: 182 ± 3 kJ/mol

reactant: C=CC(/C=N/C)=C(C)C
product: C=N[C@@H]1C(=C(C)C)[C@@H]1C
reaction energy: 76 ± 3 kJ/mol
barrier: 258 ± 3 kJ/mol

reactant: C=C1CNC(=C)C1=O
product: C=C1CN=C(C)C1=O
reaction energy: -37 ± 2 kJ/mol
barrier: 279 ± 2 kJ/mol

reactant: C=C1CNC(=C)C1=O
product: [CH-]=C1[NH2+]CC(=C)C1=O
reaction energy: 274 ± 2 kJ/mol
barrier: 327 ± 2 kJ/mol

reactant: C=C(NO)C(Br)OCO
product: C=C([NH2+][O-])C(O)Br.C=O
reaction energy: 131 ± 3 kJ/mol
barrier: 131 ± 3 kJ/mol

reactant: C=C(NO)C(Br)OCO
product: C/C(=[NH+]/[O-])C(O)Br.C=O
reaction energy: 29 ± 3 kJ/mol
barrier: 166 ± 3 kJ/mol

reactant: C=C(NO)C(Br)OCO
product: C=O.CC(Br)(C=O)NO
reaction energy: 38 ± 3 kJ/mol
barrier: 169 ± 3 kJ/mol

reactant: C=C(NO)C(Br)OCO
product: C=C(NO)C(O)Br.C=O
reaction energy: 63 ± 3 kJ/mol
barrier: 217 ± 3 kJ/mol

reactant: C=C(NO)C(Br)OCO
product: N=C(CO)C(Br)OCO
reaction energy: -167 ± 3 kJ/mol
barrier: 222 ± 9 kJ/mol

reactant: C=C(NO)C(Br)OCO
product: C/C(=N/O)C(Br)OCO
reaction energy: -67 ± 3 kJ/mol
barrier: 241 ± 3 kJ/mol

reactant: C=C(NO)C(Br)OCO
product: ON[C@@H]1COCO[C@@H]1Br
reaction energy: -45 ± 3 kJ/mol
barrier: 325 ± 3 kJ/mol